Isomers, calculated energies in eV (electronic energies, gas phase; best shapes found)

| isomer | energy |
|---|---|
| N=C(CCC=O)OCOC(F)(F)F | 0.00 |
| N=C(/C=C/CO)OCOC(F)(F)F | 0.46 ± 0.04 |
| C=C(NCC=O)OCOC(F)(F)F | 0.90 ± 0.04 |
| N=C(CC1CO1)OCOC(F)(F)F | 0.97 ± 0.04 |

| isomer | energy |
|---|---|
| C[C@H](P)[Si@H](C)Cl | 0.00 |
| C[C@H](P)[Si@@H](C)Cl | 0.02 ± 0.02 |
| C[SiH2]C(C)(P)Cl | 1.76 ± 0.02 |
| C[SiH2]C(C)=[PH2]Cl | 2.14 ± 0.02 |

| isomer | energy |
|---|---|
| CCC(CC)=C(O)C(N)=O | 0.00 |
| CCC(CC)C(=O)C(=N)O | 0.18 ± 0.03 |
| C/C=C(CC)/C(O)=C(/N)O | 1.13 ± 0.03 |
| CCC1(/C(O)=C(/N)O)CC1 | 1.48 ± 0.03 |

| isomer | energy |
|---|---|
| C=CC(=O)C(=N)OC | 0.00 |
| COC1=[NH+]CC=C1[O-] | 0.69 ± 0.02 |
| COC1=C2OC2CN1 | 2.80 ± 0.02 |

| isomer | energy |
|---|---|
| SC1N=N1 | 0.00 |
| N=N[C]S | 0.42 ± 0.01 |
| N1C2SN12 | 1.17 ± 0.01 |

| isomer | energy |
|---|---|
| O[C@H]1C[C@H](O)N(CBr)O1 | 0.00 |
| O=CCC(O)N(O)CBr | 0.23 ± 0.03 |
| O=CCC(O)ONCBr | 0.27 ± 0.03 |

| isomer | energy |
|---|---|
| N=C(CON=O)OCc1ccc(N)cc1 | 0.00 |
| N=C(C[N+](=O)[O-])OCc1ccc(N)cc1 | 0.02 ± 0.05 |
| C=[N+]([O-])OC(=N)OCc1ccc(N)cc1 | 0.91 ± 0.05 |
| N=C(CN([O-])O)OC=C1C=CC(=[NH2+])C=C1 | 2.03 ± 0.10 |

| isomer | energy |
|---|---|
| C/C=C1\C[C@H](Br)S[C@H]1C | 0.00 |
| C/C=C(\CC)CC(=S)Br | 0.64 ± 0.03 |
| C/C=C(\CC=S)C(C)Br | 0.70 ± 0.03 |
| C/C=C(\C=C\Br)C(C)S | 0.81 ± 0.03 |
| C=C1[C@H](C)[S+]([CH-]Br)[C@H]1C | 2.85 ± 0.03 |

| isomer | energy |
|---|---|
| CS(=O)CC(=N)OC[Si](C)(C)C | 0.00 |
| C[S+](O)[CH-]C(=N)OC[Si](C)(C)C | 0.97 ± 0.04 |
| [CH2-][S+](O)CC(=N)OC[Si](C)(C)C | 1.24 ± 0.04 |

| isomer | energy |
|---|---|
| N=C(CON=O)OCCl | 0.00 |
| N=C(C[N+](=O)[O-])OCCl | 0.04 ± 0.03 |
| N=C(/C=[N+](\[O-])O)OCCl | 0.35 ± 0.03 |
| C=[N+]([O-])OC(=N)OCCl | 0.92 ± 0.03 |